Computed reactions, easiest found (gas phase, electronic energies; relative to the pair in contact; products in contact; machine-learned potential, ±3 kJ/mol)

{
 "reactant": "CSC(=O)COC(F)(F)F.C[S-]",
 "reactions_kj_mol": [
  {
   "product": "CSC([O-])(COC(F)(F)F)SC",
   "reaction_energy": -32,
   "barrier": 5,
   "type": "addition"
  },
  {
   "product": "CS.CS/C([O-])=C/OC(F)(F)F",
   "reaction_energy": 16,
   "barrier": 42,
   "type": "hydrogen transfer between molecules"
  }
 ]
}
{
 "reactant": "CSC(=O)CP(C)C.C[S-]",
 "reactions_kj_mol": [
  {
   "product": "CSC([O-])(CP(C)C)SC",
   "reaction_energy": 3,
   "barrier": 35,
   "type": "addition"
  },
  {
   "product": "CSCP(C)C.C[S-].[C-]#[O+]",
   "reaction_energy": 75,
   "barrier": 223,
   "type": "loss of carbon monoxide"
  },
  {
   "product": "CP(C)CC(=O)[S-].CSC",
   "reaction_energy": -64,
   "barrier": 235,
   "type": "substitution at carbon"
  }
 ]
}